Substituent effects on [R]C1=CC1 with formic acid (addition), calculated (gas phase, no zero-point energy; relative to separate molecules; lowest routes found; from a machine-learned potential, ±0.5 kcal/mol)

R = tert-butyl: CC(C)(C)C1=CC1.O=CO → CC(C)(C)C1=CC1C(O)O

| R | barrier (kcal/mol) | reaction energy (kcal/mol) |
|---|---|---|
| methoxymethyl | 37.9 | -3.7 |
| amino | 23.2 | -4.9 |
| carboxymethyl | 37.3 | -6.9 |
| fluoromethyl | 38.0 | -2.8 |
| allyl | 37.4 | -3.5 |
| phenoxy | 31.2 | -4.0 |
| tert-butyl | 35.1 | -4.1 |
| dihydroxyboryl | 42.2 | -2.6 |